Lowest calculated barriers found (electronic energies, gas phase; reactants and products apart; closed-shell steps only; machine-learned potential)

# BO.BrCCC1CCC1
  CCC1CCC1.OBBr   barrier 55 ± 1 kcal/mol, reaction energy -32 ± 1 kcal/mol
  OBCCCCCCBr   barrier 57 ± 1 kcal/mol, reaction energy -36 ± 1 kcal/mol
  OB1CCC(CCBr)C1.[H][H]   barrier 60 ± 1 kcal/mol, reaction energy -26 ± 1 kcal/mol
  OB1CCCC1CCBr.[H][H]   barrier 60 ± 1 kcal/mol, reaction energy -24 ± 1 kcal/mol
  BOCCCCCCBr   barrier 77 ± 1 kcal/mol, reaction energy -17 ± 1 kcal/mol

# CC(Br)c1ccc(C(F)(F)F)cc1.c1ccoc1
  C[C@H](Br)C1=C[C@@H]2C(C(F)(F)F)=C[C@H]1[C@H]1C=CO[C@H]12   barrier 38 ± 1 kcal/mol, reaction energy 10 ± 1 kcal/mol
  C[C@H](Br)[C@@]12C=C[C@@](C(F)(F)F)(C=C1)[C@@H]1C=CO[C@@H]12   barrier 40 ± 1 kcal/mol, reaction energy 12 ± 1 kcal/mol
  C/C(Br)=C1\C=CC(C(F)(F)F)=C[C@H]1[C@@H]1C=COC1   barrier 51 ± 1 kcal/mol, reaction energy 22 ± 1 kcal/mol
  C[C@H](Br)c1ccc(C(F)(F)F)c([C@H]2C=CCO2)c1   barrier 59 ± 1 kcal/mol, reaction energy -4 ± 1 kcal/mol

# C=CC(C)(N)CCF
  C=C/C(C)=C/CF.N   barrier 68 ± 1 kcal/mol, reaction energy 13 ± 1 kcal/mol
  C[C@H]1N[C@]1(C)CCF   barrier 77 ± 1 kcal/mol, reaction energy 8 ± 1 kcal/mol
  C[C@H]1[C@H](CF)[C@@]1(C)N   barrier 82 ± 2 kcal/mol, reaction energy 5 ± 1 kcal/mol
  C[C@]1(N)CCC[C@@H]1F   barrier 88 ± 1 kcal/mol, reaction energy -20 ± 1 kcal/mol
  C=CC(C)=N.CCF   barrier 101 ± 1 kcal/mol, reaction energy 13 ± 1 kcal/mol

# B.CC(Br)c1ccco1
  B[C@]1([C@@H](C)Br)CC=CO1   barrier -1 ± 1 kcal/mol, reaction energy -14 ± 1 kcal/mol
  B[C@H]1C=CO[C@@H]1[C@H](C)Br   barrier 0 ± 1 kcal/mol, reaction energy -18 ± 1 kcal/mol
  Bc1coc(C(C)Br)c1.[H][H]   barrier 12 ± 1 kcal/mol, reaction energy -8 ± 1 kcal/mol
  B[C@]1([C@@H](C)Br)C=CCO1   barrier 24 ± 1 kcal/mol, reaction energy -10 ± 1 kcal/mol

# C=NCC(CC)CC
  C/C=C/CC.C=NC   barrier 55 ± 1 kcal/mol, reaction energy 23 ± 1 kcal/mol
  C=[NH+][CH-]C(CC)CC   barrier 71 ± 1 kcal/mol, reaction energy 29 ± 1 kcal/mol
  C#N.CCC(C)CC   barrier 78 ± 2 kcal/mol, reaction energy 0 ± 1 kcal/mol
  CC[C@H]1CNC[C@@H]1C   barrier 93 ± 1 kcal/mol, reaction energy -13 ± 1 kcal/mol
  C=NC(C)(CC)CC   barrier 106 ± 1 kcal/mol, reaction energy -2 ± 1 kcal/mol

# CC(=O)OC(C)Br.c1ccoc1
  C[C@H](Br)O[C@]1(C)O[C@@H]2C=C[C@H]1O2   barrier 38 ± 1 kcal/mol, reaction energy 20 ± 1 kcal/mol
  C=C(O[C@H]1CC=CO1)O[C@H](C)Br   barrier 55 ± 1 kcal/mol, reaction energy 22 ± 1 kcal/mol
  C[C@]1(O)O[C@H](Br)C[C@H]2C=CO[C@H]21   barrier 82 ± 1 kcal/mol, reaction energy -2 ± 1 kcal/mol

# CO[C@](O)(ON)O[C@H](C)S
  CC(O)S.COC(=O)ON   barrier 41 ± 1 kcal/mol, reaction energy -1 ± 1 kcal/mol
  CC=S.COC(O)(O)ON   barrier 44 ± 1 kcal/mol, reaction energy 15 ± 1 kcal/mol
  CC(S)OC(=O)ON.CO   barrier 47 ± 1 kcal/mol, reaction energy 3 ± 1 kcal/mol
  C=COC(O)(OC)ON.S   barrier 66 ± 1 kcal/mol, reaction energy 24 ± 1 kcal/mol
  C=CS.COC(O)(O)ON   barrier 66 ± 1 kcal/mol, reaction energy 18 ± 1 kcal/mol

# Nc1ccc(CCBr)cc1
  Br.C=Cc1ccc(N)cc1   barrier 58 ± 1 kcal/mol, reaction energy 19 ± 1 kcal/mol
  N=C1C=CC(CCBr)=CC1   barrier 81 ± 1 kcal/mol, reaction energy 28 ± 1 kcal/mol
  NC1=C=CC(CCBr)=CC1   barrier 105 ± 1 kcal/mol, reaction energy 71 ± 1 kcal/mol